Partners for CSC(=O)CCO: lowest computed barriers found (electronic energies, gas phase; reactants and products apart; ±0.03 eV)

| partner | products | barrier (eV) | reaction energy (eV) |
|---|---|---|---|
| formonitrile oxide | CS/C=N\OC(=O)CCO | 0.94 | -1.44 |
| hydrogen chloride | CSC(O)(Cl)CCO | 1.13 | 0.09 |
| phosphaethene | CPOCCC(=O)SC | 1.22 | -1.49 |
| hydroxylamine | CS.O=C(CCO)NO | 1.31 | -0.13 |
| vinyl alcohol | CSC(O)(CC=O)CCO | 1.31 | -0.50 |
| 1-methoxybutadiene | CO[C@@H]1C=CC[C@@](CCO)(SC)O1 | 1.33 | -0.59 |
| methyl azide | CSC1(CCO)ON=NN1C | 1.36 | 0.60 |
| methylamine | CNC(=O)CCO.CS | 1.37 | -0.35 |
| N,N-dimethylvinylamine | CS/C(=C/CO)OC(C)N(C)C | 1.41 | 0.15 |
| cyclopentadiene | CS[C@@]1(CCO)O[C@@H]2C=C[C@H]1C2 | 1.56 | 0.18 |
| methyl vinyl ether | COC(C)O/C(=C\CO)SC | 1.76 | 0.13 |
| acetic acid | CSC(O)(CCO)OC(C)=O | 1.79 | 0.13 |
| boron trifluoride | C=C(O)[S+](C)[B-](F)(F)F.C=O | 1.80 | 1.45 |
| nitrone | CSC(=O)CC(O)CN(C)O | 2.17 | -0.97 |